Computed reactions and their energies (electronic energies, gas phase; products apart; closed-shell steps only; from a machine-learned potential)

reactant: COC(N(C)[N:2]=S)=[CH2:1]
product: COC1=[N+](C)[N:2]([S-])[CH2:1]1
bonds: formed C1–N2
reaction energy: 130 ± 3 kJ/mol

reactant: CO[C:2](=[CH2:1])[N:3](C)N=[S:4]
product: C/[N:3]=N\[SH:4].CO[C:2]#[CH:1]
bonds: broken C1–H5, C2–N3; formed S4–H5
reaction energy: 197 ± 2 kJ/mol


reactant: F/[C:3]([S:2][CH3:1])=[C:4](\Cl)Br
product: F[C@@:3]1([CH3:1])[S:2][C@:4]1(Cl)Br
bonds: broken C1–S2; formed C1–C3, S2–C4
reaction energy: -25 ± 2 kJ/mol

reactant: Cl/C(Br)=[C:3](/[S:2][CH3:1])[F:4]
product: ClC(Br)=[C:3]=[S:2].[CH3:1][F:4]
bonds: broken C1–S2, C3–F4; formed C1–F4
reaction energy: 116 ± 2 kJ/mol

reactant: CS/[C:1]([F:2])=[C:3](/Cl)[Br:4]
product: CS/[C:1](=[C:3](/Cl)[F:2])[Br:4]
bonds: broken C1–F2, C3–Br4; formed C1–Br4, F2–C3
reaction energy: -7 ± 2 kJ/mol


reactant: C[CH:1]1C2=[C:2]1[CH2:4][CH2:3]2
product: C/[CH:1]=C1/[C:2](=[CH2:4])[CH2:3]1
bonds: broken C1–C2, C3–C4; formed C2–C3
reaction energy: -198 ± 1 kJ/mol

reactant: CC1C2=C1[CH2:2][CH2:1]2
product: CC1C(=[CH2:1])C1=[CH2:2]
bonds: broken C1–C2
reaction energy: -193 ± 1 kJ/mol